Calculated relative energies of isomers, kJ/mol (electronic energies, gas phase; best shapes found; machine-learned potential)

| isomer | energy |
|---|---|
| [NH2+]=C1CCC(Cl)=C1[S-] | 0 |
| C=C(N)C(=S)C(=C)Cl | 77 ± 2 |
| C=C1[NH2+]CC(Cl)=C1[S-] | 168 ± 2 |
| C=C(Cl)C1(S)CC1=N | 174 ± 2 |

| isomer | energy |
|---|---|
| CCC(C=O)COC | 0 |
| CCCC(C=O)OC | 0 |
| CC[C@@H]1[C@H](O)[C@H]1OC | 78 ± 1 |

| isomer | energy |
|---|---|
| CCC(C)([SiH3])C(=O)F | 0 |
| CC/C([SiH3])=C(\F)OC | 131 ± 2 |
| CCC([SiH2-])/C(F)=[O+]/C | 374 ± 9 |

| isomer | energy |
|---|---|
| C=CC#CC(C)(N)CN | 0 |
| C=C/C=C1/NC1(C)CN | 17 ± 3 |
| CC=C=C1CC1(N)CN | 76 ± 3 |
| CC=C=C1NC1(C)CN | 91 ± 3 |
| C=C=C=[C-]C(C)([NH3+])CN | 253 ± 3 |

| isomer | energy |
|---|---|
| CS[C@@H]1C=C=NC[C@H](C)C1 | 0 |
| C=NC#CC(CCC)SC | 62 ± 3 |
| CCCC=C=C=NCSC | 66 ± 3 |

| isomer | energy |
|---|---|
| C=C1SC1(C)C(C)=O | 0 |
| C#CC(C)(S)C(C)=O | 58 ± 2 |
| C#C[C@@]1(C)S[C@@]1(C)O | 83 ± 2 |
| C#CC(C)(S)C(=C)O | 108 ± 2 |
| CC1(C)OC=C=C1S | 167 ± 2 |

| isomer | energy |
|---|---|
| CC1=CC(N)(F)C=NC1 | 0 |
| C[C@@H]1C=N[C@H]2[C@@H]1[C@]2(N)F | 76 ± 3 |
| C[C@@H]1CN=C[C@@]2(F)N[C@@H]12 | 81 ± 3 |

| isomer | energy |
|---|---|
| C=C(C=N)C(C)O | 0 |
| C=CC(=C)C(N)O | 25 ± 2 |
| C=C1[C@@H](C)O[C@@H]1N | 54 ± 2 |
| C[C@H]1O[C@@H]2N[C@]12C | 118 ± 2 |

| isomer | energy |
|---|---|
| CC12CC=C1SC(=O)C2 | 0 |
| C=C/C(S)=C(\C)C=C=O | 47 ± 3 |
| C=C/C(S)=C(/C)C=C=O | 50 ± 3 |
| C/C(=C\C=O)CC=C=S | 68 ± 3 |
| CC1(C=C=O)CC=C1S | 87 ± 3 |
| C[C@@]12C=C[C@]1(S)C(=O)C2 | 91 ± 3 |
| C[C@@]12C=C[C@]1(S)[C@@H]2C=O | 177 ± 3 |
| C#COC1CC(C)=C1S | 242 ± 3 |

| isomer | energy |
|---|---|
| CC1=C=CSSN1 | 0 |
| CC1([S-])[NH+]=CC1=S | 53 ± 9 |
| C/C(=[NH+]/[S-])C1=CS1 | 79 ± 2 |
| CC1(C2=CS2)NS1 | 119 ± 2 |